Substitution at carbon: 8 computed examples (gas phase, electronic energies; relative to the pair in contact; products in contact; closed-shell steps only)

barrier, reaction energy in kcal/mol
C/C=C\Br.[Cl-]>>C/C=C/Cl.[Br-]  30.4 ± 0.4  -8.1 ± 0.5
C=C/C=C\S(C)(=O)=O.[Br-]>>C=C/C=C\S(=O)[O-].CBr  42.9 ± 0.6  +34.4 ± 0.8
C=C(C)C=O.[CH2-]C#N>>C=C=C[O-].CCC#N  55.9 ± 0.6  +6.2 ± 0.6
C/C=C/C#N.[F-]>>CF.[CH-]=CC#N  57.8 ± 0.4  +45.2 ± 0.4
C=C(C)CC(C)=O.[F-]>>C=C(C)CF.C[C-]=O  67.5 ± 0.6  +56.6 ± 0.6
C=C/C=C\C#N.[Cl-]>>C=C/C=C/Cl.[C-]#N  69.3 ± 0.5  +34.7 ± 0.5
C=C(C)F.[Cl-]>>C=[C-]F.CCl  77.9 ± 0.3  +75.0 ± 0.4
C/C=C\CC(C)=O.[Cl-]>>C/C=C\C[C-]=O.CCl  78.8 ± 0.6  +76.3 ± 0.6